Computed reactions and their energies (gas phase, electronic energies; relative to separate molecules; products apart, ions in contact; closed-shell steps only)

**CC(CC=N)NCO**
1. C/C=N/CO.C=CN; reaction energy 82 ± 2 kJ/mol
2. C=O.CC(N)CC=N; reaction energy 70 ± 2 kJ/mol  (loss of formaldehyde)
3. C=CN.C=CNCO; reaction energy 91 ± 2 kJ/mol
4. C=NC(C)CC=N.O; reaction energy 44 ± 2 kJ/mol  (loss of water)
5. CC(/C=C/N)NCO; reaction energy 0 ± 2 kJ/mol  ([1,3] hydrogen shift)
6. C=CCC=N.NCO; reaction energy 82 ± 2 kJ/mol
7. C/C=N\CO.CC=N; reaction energy 81 ± 2 kJ/mol
**CSC(N)=C(SC)SC**
1. C=[S+][C-](N)C(SC)SC; reaction energy 153 ± 3 kJ/mol  ([1,4] hydrogen shift)
2. CSC(SC)=C([NH-])[SH+]C; reaction energy 207 ± 3 kJ/mol  ([1,3] hydrogen shift)
3. C.CSC(=N)C(=S)SC; reaction energy 28 ± 3 kJ/mol  (loss of methane)
4. CSC(C)(SC)C(N)=S; reaction energy -52 ± 3 kJ/mol  ([1,3] shift of a group)
**CC(=O)CN=S.CSC(=O)NN**
1. CC(=O)CN[S-].CSC(=O)N=[NH2+]; reaction energy -14 ± 9 kJ/mol  (hydrogen transfer between molecules)
2. CSC(=O)N(N)C(C)(O)CN=S; reaction energy -49 ± 9 kJ/mol  (addition)
**O=C1CN1[SiH3]**
1. C=N[SiH3].[C-]#[O+]; reaction energy -25 ± 1 kJ/mol  (retro-[2+1] cycloaddition)
2. [SiH3]OC1=NC1; reaction energy 15 ± 1 kJ/mol  ([1,3] shift of a group)
3. [SiH3]/N=C1\CO1; reaction energy 38 ± 2 kJ/mol  ([1,3] shift of a group)
**CO/C([O-])=N\CC(C)C**
1. CC(C)CN=C=O.[CH2-]O; reaction energy 261 ± 3 kJ/mol
**C/C=C1/C(N)C=NOP1CC**
1. CC=C=PCC.N/C=C\N=O; reaction energy 246 ± 3 kJ/mol  (retro-[4+2] cycloaddition)
2. C=CC1=PON=CC1N.CC; reaction energy 92 ± 3 kJ/mol  (loss of ethane)
3. CC/P=C1\[C@@H](C)[C@@H](N=O)[C@@H]1N; reaction energy 183 ± 3 kJ/mol  ([3,3] sigmatropic shift)
**CC1=C=C(CS)CNS1**
1. C=N.CC(=S)C#CCS; reaction energy 64 ± 3 kJ/mol  (retro-[4+2] cycloaddition)
**CCOC1=C(C=S)CN1**
1. CCOC(=N)C1=CSC1; reaction energy -64 ± 3 kJ/mol  ([1,5] shift of a group)
2. C=C(C=S)C(=N)OCC; reaction energy -64 ± 3 kJ/mol  (ring opening)
3. C=C.O=C1NCC1C=S; reaction energy 6 ± 3 kJ/mol  (loss of ethylene)
4. CCOC1=NC/C1=C\S; reaction energy -7 ± 3 kJ/mol  ([1,5] hydrogen shift)
5. CCO[C@@H]1N2C[C@]12C=S; reaction energy 112 ± 3 kJ/mol
**CSC(C)=N.C[C@@H]1S[C@@]1(C)P**
1. CS[C@@](C)(N)P[C@]1(C)S[C@H]1C; reaction energy -61 ± 3 kJ/mol  (addition)
2. CS[C@H](C)NP[C@]1(C)S[C@H]1C; reaction energy -88 ± 3 kJ/mol  (addition)
**CC1(F)CN(O)C1=O**
1. CC1(F)C[N+]([O-])=C1O; reaction energy 55 ± 2 kJ/mol  ([1,4] hydrogen shift)
2. C=C(C)F.O=C=NO; reaction energy 87 ± 2 kJ/mol  (retro-[2+2] cycloaddition)
3. CC1(F)C[NH+]([O-])C1=O; reaction energy 127 ± 2 kJ/mol  ([1,2] hydrogen shift)
4. C=NO.CC(F)=C=O; reaction energy 164 ± 2 kJ/mol  (retro-[2+2] cycloaddition)
5. C=C1CN(O)C1=O.F; reaction energy 68 ± 2 kJ/mol  (loss of hydrogen fluoride)
6. CC1(F)C=NC1=O.O; reaction energy -50 ± 2 kJ/mol  (loss of water)
7. CC1=CN(O)C1=O.F; reaction energy 85 ± 2 kJ/mol  (loss of hydrogen fluoride)
**CC/C(F)=C1/CNCO1**
1. C=NC/C(O)=C(\F)CC; reaction energy 28 ± 3 kJ/mol
2. CCC1(F)CNCC1=O; reaction energy -68 ± 3 kJ/mol  ([1,3] shift of a group)
3. C=NCC(=O)C(F)CC; reaction energy -3 ± 3 kJ/mol
4. C=[NH+][CH-]/C(O)=C(\F)CC; reaction energy 132 ± 3 kJ/mol
**CCSN(C)C(N)=O**
1. CCSN(C)C(=N)O; reaction energy 71 ± 2 kJ/mol  ([1,3] hydrogen shift)
2. C/N=C(\N)O.CC=S; reaction energy 119 ± 2 kJ/mol
3. CCS[NH+](C)C(=N)[O-]; reaction energy 153 ± 2 kJ/mol  ([1,3] hydrogen shift)
4. CCSO/C(N)=N/C; reaction energy 118 ± 2 kJ/mol  ([1,3] shift of a group)
5. CC=S.CNC(N)=O; reaction energy 56 ± 2 kJ/mol
6. CC[NH2+]C(=O)N(C)[S-]; reaction energy 116 ± 2 kJ/mol  ([1,4] shift of a group)
7. C=C.CN(S)C(N)=O; reaction energy 120 ± 2 kJ/mol  (loss of ethylene)